Easiest reactions found, calculated (gas phase, no zero-point energy; relative to separate molecules; ±0.8 kcal/mol)

NC1C=C1O.SC1CC=CC1

| product | reaction energy (kcal/mol) | barrier (kcal/mol) |
|---|---|---|
| N[C@H]1[C@@H](O)[C@@H]1[C@@H]1C=C[C@H](S)C1 | -46.1 | 29.1 |
| NC1=C[C@]1(O)[C@@H]1CC[C@@H](S)C1 | -33.0 | 32.6 |
| N[C@H]1C(=O)[C@H]1[C@H]1CC[C@@H](S)C1 | -41.3 | 33.3 |
| N[C@H]1C[C@]1(O)SC1CC=CC1 | -47.1 | 36.9 |
| N[C@H]1C=C1O[C@H]1CC[C@H](S)C1 | -16.8 | 48.0 |